[1,2] hydrogen shift: 8 computed examples (electronic energies, gas phase; closed-shell steps only; from a machine-learned potential)

reaction energy in kcal/mol
FC(F)(F)c1ccc(C[S-])cc1 → FC(F)(F)c1ccc([CH-]S)cc1: 15.5 ± 0.8
COC(=O)C[S-] → CO/C([O-])=C\S: 16.1 ± 0.4
Cc1ccc(C[S-])cc1 → Cc1ccc([CH-]S)cc1: 22.6 ± 0.6
COCC[S-] → COC[CH-]S: 35.8 ± 0.4
OCC[S-] → OC[CH-]S: 41.8 ± 0.3
CC1(F)CSc2n[bH-][nH+]n21 → CC1(F)CSC2=N[BH-]=N[NH+]21: 43.6 ± 0.7
CC1=CC(C)ON=C1 → CC1=CC(C)ON[C]1: 34.3 ± 0.6
CN1CSC(Cl)C1 → [CH2-][NH+]1CSC(Cl)C1: 62.7 ± 0.5